Calculated reaction path (gas phase, no zero-point energy; from a machine-learned potential, ±0.5 kcal/mol)

BC(O)/C(Cl)=C\C → C/C=C(/[BH2-]Cl)C=[OH+]

Start (Å)
B 2.10 0.45 1.03
C 0.98 -0.38 0.31
O 1.13 -1.78 0.57
C -0.36 0.13 0.76
Cl -0.45 0.31 2.50
C -1.43 0.44 0.02
C -1.52 0.33 -1.47
H 2.08 1.63 0.91
H 2.95 -0.10 1.65
H 1.07 -0.18 -0.77
H 0.37 -2.23 0.19
H -2.30 0.80 0.54
H -0.63 -0.09 -1.92
H -2.37 -0.30 -1.75
H -1.70 1.31 -1.91

Saddle point (Å), 25 kcal/mol above the start
B 1.65 0.52 1.41
C 1.16 -0.45 0.10
O 1.42 -1.81 0.34
C -0.14 0.01 0.29
Cl 0.03 0.46 2.55
C -1.31 0.49 -0.05
C -1.84 0.26 -1.43
H 1.81 1.65 1.08
H 2.51 -0.09 1.96
H 1.66 -0.03 -0.77
H 0.79 -2.34 -0.14
H -1.90 1.05 0.66
H -1.14 -0.32 -2.04
H -2.78 -0.28 -1.39
H -2.01 1.21 -1.92

Product (Å), -18 kcal/mol from the start
B 0.39 0.61 1.86
C 0.61 -1.18 -0.07
O 1.02 -2.08 0.73
C 0.12 0.08 0.36
Cl -0.02 -0.85 3.09
C -0.52 0.83 -0.58
C -0.80 0.55 -2.02
H -0.32 1.53 2.13
H 1.57 0.83 2.00
H 0.69 -1.48 -1.11
H 0.81 -1.79 1.69
H -0.91 1.78 -0.23
H -0.33 -0.35 -2.41
H -1.88 0.45 -2.16
H -0.49 1.40 -2.62

Bond lengths, start to saddle to product (Å; atoms in order): B1–C2 1.57, 1.70, 2.64; C4–Cl5 1.75, 2.31, 2.89; B1–C4 2.50, 2.17, 1.61; B1–Cl5 2.94, 1.98, 1.95